Substituent effects on [R]c1cccc(C)c1, computed (gas phase, no zero-point energy; closed-shell steps only; lowest routes found; ±0.6 kcal/mol)

R = chloro: Cc1cccc(Cl)c1 → CC1=C=CC=C(Cl)C1

| R | barrier (kcal/mol) | reaction energy (kcal/mol) |
|---|---|---|
| H | 109 | 76 |
| mercapto | 109 | 74 |
| bromo | 110 | 75 |
| trifluoromethoxy | 112 | 75 |
| chloro | 110 | 75 |
| amino | 109 | 74 |
| fluoro | 111 | 76 |